Computed reactions and barriers (gas phase, no zero-point energy; products apart; closed-shell steps only; from a machine-learned potential, ±0.5 kcal/mol)

reactant: CC(/[C:2](Cl)=[N:1]/C)[NH2:3]
product: C[C@@H]1[C@:2](Cl)([NH:1]C)[NH:3]1
bonds: broken N3–H4; formed N1–H4, C2–N3
reaction energy: 18.8 kcal/mol
barrier: 62.6 kcal/mol

reactant: C/N=C(\Cl)[CH:1]([CH3:2])[NH2:3]
product: C/N=C(\Cl)[CH:1]=[CH2:2].[NH3:3]
bonds: broken C1–N3, C2–H4; formed N3–H4
reaction energy: 16.3 kcal/mol
barrier: 70.4 kcal/mol

reactant: C/[N:1]=C(\Cl)[CH:2](C)N
product: C[NH:1]/C(Cl)=[C:2](\C)N
bonds: broken C2–H3; formed N1–H3
reaction energy: 7.9 kcal/mol
barrier: 71.8 kcal/mol